Loss of methanethiol: 5 computed examples (gas phase, no zero-point energy; products apart; closed-shell steps only; from a machine-learned potential, ±2 kJ/mol)

(reaction energy; kJ/mol)
C#C[C@@](F)(C(C)=S)[C@@H](O)SC>>C#CC(F)(C=O)C(C)=S.CS  78
C=CC(=C)NCSC>>C=CC(=C)N=C.CS  94
CSSCC1=C(C)C1>>CC1=C(C=S)C1.CS  102
CN[SiH](C)SC>>C=[SiH]NC.CS  285
CN/C(CBr)=N/C(=O)CS>>CN/C(=C/Br)N=C=O.CS  107